Computed reactions and barriers (gas phase, no zero-point energy; closed-shell steps only; ±3 kJ/mol)

N/N=C1/C(=O)C[CH2:1][NH:2][C:3]1=O → N/N=C(/C(=O)C[CH:1]=[NH:2])[CH:3]=O (rearrangement): broken C1–H4, N2–C3; formed C3–H4; activation energy 383 kJ/mol, ΔE 121 kJ/mol

N/N=C1\C(=O)[NH:3]CC[C:1]1=[O:2] → N/N=C1\C(=O)[N:3]2CC[C:1]12[OH:2] (rearrangement): broken N3–H4; formed C1–N3, O2–H4; activation energy 419 kJ/mol, ΔE 201 kJ/mol